Computed activation energies (electronic energies, gas phase; relative to separate molecules; closed-shell steps only; from a machine-learned potential)

reactant: COC(C)=C=CC=S
product: C=O.CC#CCC=S
barrier: 56.1 ± 0.6 kcal/mol

reactant: COC(C)=C=CC=S
product: C=C(OC)C1=CC1S
barrier: 61.1 ± 0.6 kcal/mol

reactant: COC(C)=C=CC=S
product: CC(=O)/C(C)=C\C=S
barrier: 71.2 ± 2.1 kcal/mol

reactant: COC(C)=C=CC=S
product: CC#C/C=C\SOC
barrier: 73.8 ± 2.1 kcal/mol

reactant: COC(C)=C=CC=S
product: COC#C/C=C\SC
barrier: 74.5 ± 0.6 kcal/mol

* * *

reactant: O=C=C1CCCN=C1O
product: O=C=C1CCCNC1=O
barrier: 33.6 ± 0.6 kcal/mol

reactant: O=C=C1CCCN=C1O
product: O=C=NCCCC#CO
barrier: 56.7 ± 0.7 kcal/mol

reactant: O=C=C1CCCN=C1O
product: O=C=CCCCN=C=O
barrier: 64.3 ± 0.7 kcal/mol

reactant: O=C=C1CCCN=C1O
product: O=CC1=C(O)N=CCC1
barrier: 69.6 ± 0.6 kcal/mol

reactant: O=C=C1CCCN=C1O
product: C=C.C=NC(O)=C=C=O
barrier: 75.2 ± 0.6 kcal/mol

* * *

reactant: N[C@@H]1P[C@@](N)(F)CS1
product: F.NC1=CSC(N)P1
barrier: 39.8 ± 0.6 kcal/mol

reactant: N[C@@H]1P[C@@](N)(F)CS1
product: F.NC1=PC(N)SC1
barrier: 40.2 ± 0.6 kcal/mol

reactant: N[C@@H]1P[C@@](N)(F)CS1
product: F.N=C1CSC(N)P1
barrier: 45.1 ± 0.6 kcal/mol

reactant: N[C@@H]1P[C@@](N)(F)CS1
product: N/C=P/C(N)(F)CS
barrier: 45.8 ± 0.6 kcal/mol

reactant: N[C@@H]1P[C@@](N)(F)CS1
product: N=CPC(N)(F)CS
barrier: 51.1 ± 0.6 kcal/mol

* * *

reactant: C=C(CC)C(C)(C)F
product: C=C(C)C(=C)CC.F
barrier: 55.5 ± 0.6 kcal/mol

reactant: C=C(CC)C(C)(C)F
product: C=C.C=CC(C)(C)F
barrier: 81.7 ± 2.1 kcal/mol

reactant: C=C(CC)C(C)(C)F
product: CC(C)(F)C1(C)CC1
barrier: 83.3 ± 2.1 kcal/mol

* * *

reactant: C=CC(C)OCCOC
product: C/C=C/C.COCC=O
barrier: 45.3 ± 0.4 kcal/mol

reactant: C=CC(C)OCCOC
product: C/C=C\C.COCC=O
barrier: 49.9 ± 0.4 kcal/mol

reactant: C=CC(C)OCCOC
product: C=COC(C)C=C.CO
barrier: 74.7 ± 0.4 kcal/mol

reactant: C=CC(C)OCCOC
product: C=CC(C)O.C=COC
barrier: 74.8 ± 0.4 kcal/mol

reactant: C=CC(C)OCCOC
product: C=CCC.COCC=O
barrier: 75.5 ± 2.0 kcal/mol

reactant: C=CC(C)OCCOC
product: C[C@@H]1COCCO[C@@H]1C
barrier: 88.2 ± 0.4 kcal/mol

* * *

reactant: O=C(C#CF)CNO
product: C=NO.O=C=C=CF
barrier: 39.5 ± 0.6 kcal/mol

reactant: O=C(C#CF)CNO
product: O=C(C#CF)C[NH2+][O-]
barrier: 50.6 ± 0.6 kcal/mol

reactant: O=C(C#CF)CNO
product: C=C(O)C#CF.N=O
barrier: 51.2 ± 0.6 kcal/mol

reactant: O=C(C#CF)CNO
product: N=CC(=O)C#CF.O
barrier: 52.7 ± 0.6 kcal/mol

reactant: O=C(C#CF)CNO
product: OC1=C=C(F)ONC1
barrier: 56.8 ± 0.6 kcal/mol

reactant: O=C(C#CF)CNO
product: O=C(F)C#CCNO
barrier: 58.5 ± 0.6 kcal/mol

* * *

reactant: C=C(C)C(C)(C#CC)P(C)N
product: CC#CC1(C)C(C)CP1(C)=N
barrier: 80.4 ± 2.1 kcal/mol

reactant: C=C(C)C(C)(C#CC)P(C)N
product: C=C(C)C(C)C#CC.CP=N
barrier: 87.8 ± 0.8 kcal/mol

* * *

reactant: C=C1NC1(O)Br.S=CCCl
product: O[C@@]1(Br)N=C1C[C@H](S)CCl
barrier: 9.7 ± 0.7 kcal/mol

reactant: C=C1NC1(O)Br.S=CCCl
product: C=C1N[C@@]1(Br)O[C@@H](S)CCl
barrier: 35.5 ± 0.7 kcal/mol